Reactions found by calculation (gas phase, electronic energies; products apart; closed-shell steps only; machine-learned potential)

reactant: C[C@:1]12OCNC[C@H](N1[SH:3])[S:2]2
product: C[C:1]1=[N+]([S-:3])C([SH:2])CNCO1
bonds: broken C1–S2, S3–H4; formed S2–H4
barrier: 109 ± 3 kJ/mol
reaction energy: 9 ± 3 kJ/mol

reactant: C[C@]12OCNC[C@H](S1)[N:1]2[SH:2]
product: CC12OCNCC(S1)[NH+:1]2[S-:2]
bonds: broken S2–H3; formed N1–H3
barrier: 175 ± 3 kJ/mol
reaction energy: 43 ± 3 kJ/mol

reactant: C[C@@:1]12OCNC[C@@H:2]([S:3]1)[N:4]2S
product: C[C:1](OCNC/[CH:2]=[N:4]/S)=[S:3]
bonds: broken C1–N4, C2–S3
barrier: 179 ± 3 kJ/mol
reaction energy: 6 ± 3 kJ/mol

reactant: C[C@:1]12OCNC[C@H:2]([S:3]1)[N:4]2S
product: C/[C:1](OCNC[CH:2]=[S:3])=[N:4]\S
bonds: broken C1–S3, C2–N4
barrier: 233 ± 9 kJ/mol
reaction energy: 27 ± 3 kJ/mol

reactant: SN1[C@H]2CNCO[C@:2]1([CH3:1])[S:3]2
product: SN1[C@H]2CNCO[C@@H:2]1[CH2:1][S:3]2
bonds: broken C1–H4, C2–S3; formed C1–S3, C2–H4
barrier: 296 ± 3 kJ/mol
reaction energy: -38 ± 3 kJ/mol

* * *

reactant: OC1([CH:2]=[CH2:1])CCO/[C:3]1=C/[SH:4]
product: O[C@]12CCO[C@@:3]1(C=[S:4])[C@@H:2]2[CH3:1]
bonds: broken S4–H5; formed C1–H5, C2–C3
barrier: 107 ± 3 kJ/mol
reaction energy: 38 ± 3 kJ/mol

reactant: C=C[C:1]1([OH:2])CCO/C1=C/[SH:3]
product: C=C[C:1]1=C(C=[S:3])OCC1.[OH2:2]
bonds: broken C1–O2, S3–H4; formed O2–H4
barrier: 166 ± 3 kJ/mol
reaction energy: 26 ± 3 kJ/mol

* * *

reactant: N/N=[C:1](/C=[CH2:4])[O:2]C#[N:3]
product: NN=[C:1]=C[CH2:4][N:3]=C=[O:2]
bonds: broken C1–O2; formed N3–C4
barrier: 101 ± 2 kJ/mol
reaction energy: -35 ± 2 kJ/mol

reactant: C=C/C(=N/[NH2:1])[O:2][C:3]#N
product: C=CC(N=[NH:1])=[O:2].N#[CH:3]
bonds: broken N1–H4, O2–C3; formed C3–H4
barrier: 237 ± 9 kJ/mol
reaction energy: 35 ± 2 kJ/mol

reactant: C=C/C(=N/[NH2:1])[O:2][C:3]#[N:4]
product: C=CC1=N[NH:1][CH:3]=[N:4][O:2]1
bonds: broken N1–H5, O2–C3; formed N1–C3, O2–N4, C3–H5
barrier: 345 ± 2 kJ/mol
reaction energy: 49 ± 2 kJ/mol

* * *

reactant: CC(C)O[CH2:3][S:2]C#[C:1]C
product: CC(C)O[CH2:3][C:1](C)=C=[S:2]
bonds: broken S2–C3; formed C1–C3
barrier: 181 ± 3 kJ/mol
reaction energy: -55 ± 3 kJ/mol

reactant: CC(OCSC#[C:1]C)[CH3:2]
product: C[C@@H]1OCS[C][C@@H:1](C)[CH2:2]1
bonds: broken C2–H3; formed C1–C2, C1–H3
barrier: 286 ± 9 kJ/mol
reaction energy: 71 ± 3 kJ/mol

reactant: CC(C)O[CH2:2]SC#[C:1]C
product: CC(C)O/[CH:2]=[S+]\[C-]=[CH:1]\C
bonds: broken C2–H3; formed C1–H3
barrier: 293 ± 3 kJ/mol
reaction energy: 148 ± 3 kJ/mol

reactant: C[C:1]#C[S:2][CH2:3][O:4][CH:5](C)C
product: C[C:1](=C=[S:2])[CH:5](C)C.[CH2:3]=[O:4]
bonds: broken S2–C3, O4–C5; formed C1–C5
barrier: 317 ± 3 kJ/mol
reaction energy: 1 ± 3 kJ/mol

* * *

reactant: C=C(C)N1C[CH2:1][O:2][CH2:3]C1=[CH2:4]
product: C=C(C)N(C[CH:1]=[O:2])C(=[CH2:3])[CH3:4]
bonds: broken C1–H5, O2–C3; formed C4–H5
barrier: 266 ± 3 kJ/mol
reaction energy: 7 ± 3 kJ/mol

reactant: CC(=[CH2:1])[N:2]1CCOC[C:3]1=[CH2:4]
product: CC([CH3:1])=[N:2]CCOC[C:3]#[CH:4]
bonds: broken N2–C3, C4–H5; formed C1–H5
barrier: 283 ± 3 kJ/mol
reaction energy: 116 ± 3 kJ/mol

reactant: C1CN(C(=[CH2:1])[CH3:2])[C:3](=[CH2:4])CO1
product: C1CN2C(=[CH2:2])[CH2:1][CH2:4][CH:3]2CO1
bonds: broken C2–H5; formed C1–C4, C3–H5
barrier: 337 ± 9 kJ/mol
reaction energy: -80 ± 3 kJ/mol

reactant: C=C(C)N1C[CH2:1][O:2][CH2:3]C1=C
product: C=C(C)N(C[CH3:1])C(=C)[CH:3]=[O:2]
bonds: broken C1–O2, C3–H4; formed C1–H4
barrier: 392 ± 9 kJ/mol
reaction energy: -5 ± 3 kJ/mol

reactant: C[C:2](N1CCOCC1=[CH2:3])=[CH2:1]
product: C[CH:2]1N2CCOCC2=[CH:3][CH2:1]1
bonds: broken C3–H4; formed C1–C3, C2–H4
barrier: 460 ± 3 kJ/mol
reaction energy: -73 ± 3 kJ/mol

* * *

reactant: CC(C)C#C[CH:1]([OH:2])[F:3]
product: CC(C)C#C[CH:1]=[O:2].[FH:3]
bonds: broken C1–F3, O2–H4; formed F3–H4
barrier: 186 ± 2 kJ/mol
reaction energy: 37 ± 2 kJ/mol

reactant: CC(C)[C:1]#C[CH:2](O)[F:3]
product: CC(C)[C:1](=C=[CH:2]O)[F:3]
bonds: broken C2–F3; formed C1–F3
barrier: 229 ± 2 kJ/mol
reaction energy: 18 ± 2 kJ/mol

reactant: C[CH:1](C)C#C[CH:2](O)[F:3]
product: C[C:1](C)=C=C=[CH:2]O.[FH:3]
bonds: broken C1–H4, C2–F3; formed F3–H4
barrier: 268 ± 2 kJ/mol
reaction energy: 87 ± 2 kJ/mol

reactant: CC(C)C#[C:1][CH:2](F)[OH:3]
product: CC(C)C#[CH:1].F[CH:2]=[O:3]
bonds: broken C1–C2, O3–H4; formed C1–H4
barrier: 330 ± 2 kJ/mol
reaction energy: 28 ± 2 kJ/mol

reactant: CC(C)[C:1]#[C:2]C(F)[OH:3]
product: CC(C)[C:1]1=[CH:2]C(F)[O:3]1
bonds: broken O3–H4; formed C1–O3, C2–H4
barrier: 430 ± 3 kJ/mol
reaction energy: -3 ± 2 kJ/mol

* * *

reactant: CC1=[C:1](N)CCS[B:2](S)[CH2:3]1
product: CC([C:1]1(N)CCS[B:2]1S)=[CH2:3]
bonds: broken B2–C3; formed C1–B2
barrier: 115 ± 3 kJ/mol
reaction energy: 15 ± 3 kJ/mol

reactant: SB1CC([CH3:1])=C([NH2:2])CCS1
product: SB1CC(=[CH2:1])C(=[NH:2])CCS1.[H:3][H:4]
bonds: broken C1–H3, N2–H4; formed H3–H4
barrier: 273 ± 3 kJ/mol
reaction energy: 135 ± 3 kJ/mol

reactant: CC1=C(N)[CH2:1][CH2:2][S:3]B(S)C1
product: C/C(CB(S)[SH:3])=C(\N)[CH:1]=[CH2:2]
bonds: broken C1–H4, C2–S3; formed S3–H4
barrier: 327 ± 3 kJ/mol
reaction energy: 49 ± 3 kJ/mol

reactant: CC1=C(N)[CH2:1]CS[B:2](S)[CH2:3]1
product: CC(/C(N)=[CH:1]/CS[BH:2]S)=[CH2:3]
bonds: broken C1–H4, B2–C3; formed B2–H4
barrier: 334 ± 3 kJ/mol
reaction energy: 89 ± 3 kJ/mol

* * *

reactant: CO[C:3](CCl)([CH2:2]C=[CH2:1])[CH3:4]
product: C([CH3:1])=[CH2:2].CO[C:3](CCl)=[CH2:4]
bonds: broken C2–C3, C4–H5; formed C1–H5
barrier: 250 ± 3 kJ/mol
reaction energy: 85 ± 3 kJ/mol

reactant: CO[C:3](C)([CH2:2]C=[CH2:1])[CH2:4]Cl
product: C([CH3:1])=[CH2:2].CO/[C:3](C)=[CH:4]/Cl
bonds: broken C2–C3, C4–H5; formed C1–H5
barrier: 262 ± 3 kJ/mol
reaction energy: 85 ± 3 kJ/mol

reactant: CO[C:3](C)([CH2:2]C=[CH2:1])[CH2:4]Cl
product: C([CH3:1])=[CH2:2].CO/[C:3](C)=[CH:4]\Cl
bonds: broken C2–C3, C4–H5; formed C1–H5
barrier: 267 ± 3 kJ/mol
reaction energy: 98 ± 3 kJ/mol

reactant: CC(CCl)(C[CH:2]=[CH2:1])O[CH3:3]
product: C[C@]1(CCl)C[C@@H:2]([CH3:1])[CH2:3]O1
bonds: broken C3–H4; formed C1–H4, C2–C3
barrier: 373 ± 3 kJ/mol
reaction energy: -102 ± 3 kJ/mol

reactant: CC(CCl)(C[CH:2]=[CH2:1])O[CH3:3]
product: C[C@]1(CCl)C[C@H:2]([CH3:1])[CH2:3]O1
bonds: broken C3–H4; formed C1–H4, C2–C3
barrier: 384 ± 3 kJ/mol
reaction energy: -102 ± 3 kJ/mol

reactant: COC(C)(C[CH:2]=[CH2:1])[CH2:3]Cl
product: CO[C@]1(C)C[CH2:2][CH2:1][C@H:3]1Cl
bonds: broken C3–H4; formed C1–C3, C2–H4
barrier: 409 ± 3 kJ/mol
reaction energy: -78 ± 3 kJ/mol

* * *

reactant: COC1CO[C:1](=[C:2]=[S:3])N1C[NH2:4]
product: CO[C@H]1CO[C@:1]23N1C[NH:4][C@H:2]2[S:3]3
bonds: broken N4–H5; formed C1–S3, C2–N4, C2–H5
barrier: 152 ± 9 kJ/mol
reaction energy: -76 ± 9 kJ/mol

reactant: COC1COC(=[C:1]=S)[N:2]1[CH2:3][NH2:4]
product: COC1COC([CH:1]=S)=[N:2]1.[CH2:3]=[NH:4]
bonds: broken N2–C3, N4–H5; formed C1–H5
barrier: 161 ± 9 kJ/mol
reaction energy: -4 ± 9 kJ/mol

reactant: CO[CH:1]1COC(=[C:2]=S)N1CN
product: CO[C:1]1=[N+](CN)/C(=[CH:2]\[S-])OC1
bonds: broken C1–H3; formed C2–H3
barrier: 289 ± 9 kJ/mol
reaction energy: 16 ± 9 kJ/mol

reactant: COC1COC(=[C:1]=[S:2])N1C[NH2:3]
product: COC1COC2=[CH:1][S:2][NH:3]CN21
bonds: broken N3–H4; formed C1–H4, S2–N3
barrier: 295 ± 9 kJ/mol
reaction energy: -90 ± 9 kJ/mol

reactant: C[O:1][CH:2]1CO[C:3](=C=S)[N:4]1CN
product: C[O:1][C:3](=C=S)OC/[CH:2]=[N:4]/CN
bonds: broken O1–C2, C3–N4; formed O1–C3
barrier: 386 ± 9 kJ/mol
reaction energy: 67 ± 9 kJ/mol

* * *

reactant: CO[CH:1]([O:2]C)[CH:3](C)N
product: CO/[CH:1]=[C:3](\C)N.C[OH:2]
bonds: broken C1–O2, C3–H4; formed O2–H4
barrier: 288 ± 2 kJ/mol
reaction energy: 85 ± 2 kJ/mol

* * *

reactant: F[C:1]#C[CH2:2][N:3]1[CH2:4][S:5]1
product: F[C:1](=C=[CH2:2])[S:5][N:3]=[CH2:4]
bonds: broken C2–N3, C4–S5; formed C1–S5
barrier: 149 ± 3 kJ/mol
reaction energy: -100 ± 2 kJ/mol

reactant: F[C:1]#C[CH2:2][N:3]1S[CH2:4]1
product: F[CH:1]=C=[CH2:2].S1[N:3]=[CH:4]1
bonds: broken C2–N3, C4–H5; formed C1–H5
barrier: 202 ± 2 kJ/mol
reaction energy: 46 ± 2 kJ/mol

reactant: FC#CC[N:1]1S[CH2:2]1
product: FC#CC/[N:1]=[S+]\[CH2-:2]
bonds: broken N1–C2
barrier: 206 ± 2 kJ/mol
reaction energy: 46 ± 2 kJ/mol

reactant: FC#C[CH2:1][N:2]1C[S:3]1
product: FC#C/[CH:1]=[N:2]/C[SH:3]
bonds: broken C1–H4, N2–S3; formed S3–H4
barrier: 208 ± 9 kJ/mol
reaction energy: -70 ± 2 kJ/mol

* * *

reactant: OC[C:1]1([SH:2])COCC[S:3]1
product: OC[C:1](COCC[SH:3])=[S:2]
bonds: broken C1–S3, S2–H4; formed S3–H4
barrier: 175 ± 3 kJ/mol
reaction energy: 79 ± 3 kJ/mol

reactant: OC[C:1]1([SH:2])SCCO[CH2:3]1
product: OC[C:1]1=[CH:3]OCCS1.[SH2:2]
bonds: broken C1–S2, C3–H4; formed S2–H4
barrier: 246 ± 3 kJ/mol
reaction energy: 78 ± 3 kJ/mol

reactant: OC[C:1]1(S)[CH2:2]OCC[S:3]1
product: OC/[C:1](S)=[CH:2]/OCC[SH:3]
bonds: broken C1–S3, C2–H4; formed S3–H4
barrier: 302 ± 9 kJ/mol
reaction energy: 73 ± 3 kJ/mol

reactant: OC[C:1]1(S)COC[CH2:2][S:3]1
product: OC[CH:1](S)COC[CH:2]=[S:3]
bonds: broken C1–S3, C2–H4; formed C1–H4
barrier: 311 ± 9 kJ/mol
reaction energy: 96 ± 3 kJ/mol

reactant: OCC1(S)C[O:1][CH2:2][CH2:3]S1
product: OCC(S)(C[OH:1])S[CH:3]=[CH2:2]
bonds: broken O1–C2, C3–H4; formed O1–H4
barrier: 323 ± 3 kJ/mol
reaction energy: 53 ± 3 kJ/mol

reactant: O[CH2:1][C:2]1([SH:3])COCCS1
product: C1CS[C:2](=[S:3])CO1.O[CH3:1]
bonds: broken C1–C2, S3–H4; formed C1–H4
barrier: 348 ± 9 kJ/mol
reaction energy: 88 ± 3 kJ/mol